Loss of methylamine, calculated (electronic energies, gas phase; products apart; closed-shell steps only)

(reaction energy, barrier; kJ/mol)
CNC(O)(S)CF | CN.O=C(S)CF | 30 ± 2 | 148 ± 2
CNC(O)(CN)C(N)=O | CN.NCC(=O)C(N)=O | 76 ± 3 | 204 ± 3
CCOC(N)(CF)NC | CCOC(=N)CF.CN | 31 ± 3 | 222 ± 3
CNC(N)C(C)(C)CN=O | CC(C)(C=N)CN=O.CN | 67 ± 3 | 224 ± 3
C=C(C)[C@@H](C)[C@@](C)(N)CN | C=C(C)C(C)C(C)=N.CN | 65 ± 3 | 319 ± 9
CCC(F)NC | C/C=C\F.CN | 118 ± 2 | 329 ± 2